Easiest reactions found, calculated (electronic energies, gas phase; reactants and products apart; closed-shell steps only)

reaction, barrier, reaction energy (kcal/mol)
C1CC2NN2O1>>NC1=NOCC1  36.3 ± 2.0  -42.8 ± 0.4
C1CC2NN2O1>>N=C1CCON1  37.3 ± 2.1  -33.4 ± 0.4
C1CC2NN2O1>>OCCC1N=N1  42.7 ± 0.4  -26.1 ± 0.4
C[C@@H]1O[C@@](C)(F)[C@H]1S>>C/C(F)=C/S.CC=O  67.5 ± 0.6  +17.5 ± 0.6
C[C@@H]1O[C@@](C)(F)[C@H]1S>>CCOC(C)(F)C=S  73.9 ± 0.6  +8.3 ± 0.6
N=C1C=NCO1.NNCOCS>>N=C1OCNC1N(N)COCS  46.9 ± 0.8  -10.9 ± 0.8